Isomers by computed energy, kcal/mol (gas phase, electronic energies; best shapes found; ±0.7 kcal/mol)

C=C(N)C1OBCN=C1C  0.0
CC1=N/CBOC\C(N)=C\1  24.4
CC1=NC[BH-]2C(=[NH2+])COC21  38.5
CC1=NC[BH-]2COC1C2=[NH2+]  42.5
CC1=CC(N)(CO)BC=N1  42.6
CC1=NCB[C@]2(N)CO[C@H]12  51.4

COC(C)(O)C(=N)Cl  0.0
CC(=O)C(C)(Cl)NO  22.7
COC(C)/C(Cl)=N/O  34.6
CO/C(C)=C(\Cl)NO  50.3